Loss of carbon dioxide: 5 computed examples (gas phase, no zero-point energy; closed-shell steps only; ±0.03 eV)

barrier in eV
- C=C(C(=O)O)C1(C)CCO1 → C=CC1(C)CCO1.O=C=O: 3.16
- C/C(=[NH+]/[B-](F)(F)F)C(=O)O → C/C=[NH+]/[B-](F)(F)F.O=C=O: 3.08
- O=C1OCC(=S)C(=O)O1 → O=C1OCC1=S.O=C=O: 1.87
- O=C1OCC(=S)C(=O)O1 → O=C1OC12CS2.O=C=O: 2.16
- CCOC(=O)NC → CCNC.O=C=O: 3.31